Easiest reactions found, calculated (electronic energies, gas phase; products apart; closed-shell steps only)

From CCC/C(CS)=N/C

| product | barrier (kJ/mol) | reaction energy (kJ/mol) |
|---|---|---|
| C=NC(=C)CCC.S | 250 ± 2 | +84 ± 2 |
| CC/C=C(/CS)NC | 290 ± 2 | +15 ± 2 |
| C/N=C1/CS1.CCC | 342 ± 2 | +101 ± 2 |

---

From CS(=O)CPc1ccc(Cl)cc1

| product | barrier (kJ/mol) | reaction energy (kJ/mol) |
|---|---|---|
| C[S+](O)[CH-]Pc1ccc(Cl)cc1 | 199 ± 4 | +87 ± 4 |
| [CH2-][S+](O)CPc1ccc(Cl)cc1 | 214 ± 4 | +117 ± 4 |
| CS(=O)C=P.Clc1ccccc1 | 353 ± 9 | +108 ± 4 |
| CSCP(O)c1ccc(Cl)cc1 | 365 ± 4 | -151 ± 4 |

---

From O[C@@H]1CN2C[C@H]2N=N1

| product | barrier (kJ/mol) | reaction energy (kJ/mol) |
|---|---|---|
| C=NC/C=N\N=C\O | 149 ± 2 | -63 ± 2 |
| N=NC1CN1CC=O | 168 ± 2 | +31 ± 2 |
| C=NC/C=N/N=C\O | 223 ± 3 | -77 ± 2 |
| OC1C=NCC=NN1 | 237 ± 2 | -62 ± 2 |
| OC1=NN=CCNC1 | 258 ± 9 | -110 ± 2 |